Calculated reaction energies (gas phase, no zero-point energy; products apart; closed-shell steps only; machine-learned potential)

{"reactant": "C=C=COC/C(C)=C(/C)Cl", "reactions_kj_mol": [{"product": "C=C(C)C(C)(Cl)C(=C)C=O", "reaction_energy": -133, "error": 3, "type": "[3,3] sigmatropic shift"}, {"product": "C=CC1C/C(=C(\\C)Cl)CO1", "reaction_energy": -131, "error": 3}]}
{"reactant": "CO[C@]12C[C@H](C=N1)S2", "reactions_kj_mol": [{"product": "COC1=N[C@@H]2S[C@@H]2C1", "reaction_energy": -120, "error": 2, "type": "[1,3] shift of a group"}, {"product": "COC12CC=CN1S2", "reaction_energy": -4, "error": 2, "type": "[1,3] shift of a group"}]}
{"reactant": "CC(N)COCN(C)C", "reactions_kj_mol": [{"product": "CN(C)CCC(N)CO", "reaction_energy": -19, "error": 3}, {"product": "C.CN(C)COCC=N", "reaction_energy": 81, "error": 3, "type": "loss of methane"}, {"product": "CC(C)N.CN(C)C=O", "reaction_energy": -59, "error": 3}, {"product": "CN(C)COCCCN", "reaction_energy": 12, "error": 3}]}
{"reactant": "C[S+]([BH2-]/C(F)=N/SP)/C(S)=C/S", "reactions_kj_mol": [{"product": "C[S+]([BH2-]/C(F)=[NH+]/SP)/C([S-])=C/S", "reaction_energy": 32, "error": 4, "type": "[1,6] hydrogen shift"}, {"product": "C[S+]1[BH2-]C(F)N(SP)C(S)C1=S", "reaction_energy": 2, "error": 4}, {"product": "CSB/C(F)=N/SP.S=C=CS.[H][H]", "reaction_energy": 138, "error": 4}]}
{"reactant": "CC1=C(C)C(S)CC1=O", "reactions_kj_mol": [{"product": "C[C@H]1C(=O)C[C@@H]2S[C@]12C", "reaction_energy": 17, "error": 3}, {"product": "C=C(O)/C(C)=C(/C)C=S", "reaction_energy": 134, "error": 3}, {"product": "CC1=C([O-])CC(=[SH+])C1C", "reaction_energy": 249, "error": 9, "type": "[1,2] hydrogen shift"}, {"product": "CC(=O)/C(C)=C(/C)C=S", "reaction_energy": 98, "error": 3}, {"product": "C/C=C(\\C)C(S)C=C=O", "reaction_energy": 140, "error": 3}, {"product": "CC(=C=O)[C@]1(C)S[C@@H]1C", "reaction_energy": 114, "error": 3}, {"product": "CC1=C(O)CC(S)=C1C", "reaction_energy": 60, "error": 3, "type": "[1,5] hydrogen shift"}]}
{"reactant": "O=C(CF)C1(Br)CO1", "reactions_kj_mol": [{"product": "O=C(CF)C(=O)CBr", "reaction_energy": -102, "error": 2}, {"product": "O/C(=C/F)C1(Br)CO1", "reaction_energy": 38, "error": 2, "type": "[1,3] hydrogen shift"}, {"product": "O=C(F)CC1(Br)CO1", "reaction_energy": -93, "error": 2}]}